Computed reactions, easiest found (gas phase, no zero-point energy; relative to the pair in contact; products in contact; closed-shell steps only; ±0.03 eV)

reaction, barrier, reaction energy (eV)
CC(=O)CCC(=O)F.[Br-] -> CC(=O)CCBr.[C-]#[O+].[F-] | 2.90 | 2.03
CC(=O)CCC(=O)F.[Br-] -> C=C=O.CCC(=O)F.[Br-] | 3.24 | 1.10
O=C(F)Cc1ccc(Cl)cc1.[F-] -> F.[O-]/C(F)=C/c1ccc(Cl)cc1 | 0.02 | -0.41
O=C(F)Cc1ccc(Cl)cc1.[F-] -> FCc1ccc(Cl)cc1.[C-]#[O+].[F-] | 2.28 | 0.92
O=C(F)Cc1ccc(Cl)cc1.[CH2-]C#N -> N#CCC1(CC(=O)F)C=C[C-](Cl)C=C1 | 0.58 | 0.15
O=C(F)Cc1ccc(Cl)cc1.[CH2-]C#N -> CC#N.O=C(F)Cc1[c-]cc(Cl)cc1 | 0.77 | 0.54
O=C(F)Cc1ccc(Cl)cc1.[CH2-]C#N -> N#CCCc1ccc(Cl)cc1.[C-]#[O+].[F-] | 1.85 | -0.58
CC#[O+].N#CCC(=O)F -> CC(=O)F.N#CCC#[O+] | 1.09 | 0.70
CC#[O+].N#CCC(=O)F -> CC(=[OH+])O/C(F)=C\C#N | 1.99 | 0.93
CC#[O+].N#CCC(=O)F -> CC(=[OH+])N=C=CC(=O)F | 2.00 | 0.69
O=C(F)Cc1ccc([N+](=O)[O-])cc1.[N-]=[N+]=[N-] -> O=C(F)C[C@@]12C=CC(N([O-])[O-])=C[C@@H]1N=[N+]=N2 | 1.46 | 1.21
O=C(F)Cc1ccc([N+](=O)[O-])cc1.[N-]=[N+]=[N-] -> O=C(F)CC1=CC=C(N([O-])[O-])[C@@H]2N=[N+]=N[C@H]12 | 1.50 | 1.23
CC(=O)[O-].N#CCC(=O)F -> CC(=O)O.N#C/C=C(/[O-])F | 0.09 | -0.18
CC(=O)[O-].N#CCC(=O)F -> CC(=O)OCC(=O)F.[C-]#N | 1.90 | 1.33